Addition, calculated (gas phase, no zero-point energy; relative to separate molecules; closed-shell steps only; ±0.8 kcal/mol)

(reaction energy; kcal/mol)
COC(N)C#N.OCPNCS>>COC(N)C(=N)OCPNCS  -12.2
C=CO.ClCc1ccc(Cl)cc1>>C=CO[C@]1(CCl)C=C[C@@H](Cl)C=C1  22.7
C=C/C=C/OC.ClCBr>>CO/C=C/[C@@H](C)[C@@H](Cl)Br  -23.0
BO.Fc1ccc(CCl)cc1>>OB[C@]1(CCl)C=C[C@@H](F)C=C1  1.1
C1=CCC=C1.OCCCl>>ClCCOC1CC=CC1  -10.9
COc1ccc(CCl)cc1.O=CO>>CO[C@]1(OC=O)C=C[C@H](CCl)C=C1  21.4